Loss of hydrogen: 6 computed examples (gas phase, no zero-point energy; products apart, ions in contact; closed-shell steps only; ±0.5 kcal/mol)

reaction energy in kcal/mol
CC(C)CCPO>>CC1CCP(O)C1.[H][H]  10.8
C/C(N)=C(\N)C(C)Cl>>CC(=N)C(=N)C(C)Cl.[H][H]  28.3
CC1=[NH+]CC(=O)O1>>CC1=[O+]C(=O)C=N1.[H][H]  69.4
CSC[NH2+][B-](F)(F)F>>CS/C=[NH+]/[B-](F)(F)F.[H][H]  30.5
C=CC1=C(C)OCO1>>C1=C2OCOC2=CC1.[H][H]  27.7
C[C@H](Cl)[C@H](C)Cl>>C/C(Cl)=C(\C)Cl.[H][H]  37.8